Lowest calculated barriers found (gas phase, no zero-point energy; reactants and products apart; machine-learned potential)

Start: C=C(C)B(N)S.C=C(S)SNC
→ CNSC(=S)CC(C)(C)B(N)S: barrier 0.89 ± 0.04 eV, ΔE -1.21 ± 0.04 eV
Start: C[S+]1[BH-]2CCP(N)C21O
→ CSC1(O)[BH-]=CC[PH]1=[NH2+]: barrier 2.27 ± 0.03 eV, ΔE 1.26 ± 0.03 eV
→ CC1(O)SBCCP1N: barrier 2.54 ± 0.03 eV, ΔE -0.91 ± 0.03 eV
→ C=[B-]1[S+](C)C1(O)P(C)N: barrier 2.90 ± 0.03 eV, ΔE 1.28 ± 0.03 eV
Start: C#C/C(C)=C\S.ClN1CC1Br
→ BrC1C=N1.C=C=C(C)C(S)Cl: barrier 2.36 ± 0.09 eV, ΔE -0.65 ± 0.03 eV